Computed reactions, easiest found (gas phase, no zero-point energy; reactants and products apart; closed-shell steps only)

Reactions of CC(Cl)C(=O)O.CS

| product | reaction energy (kcal/mol) | barrier (kcal/mol) |
|---|---|---|
| CSC(O)(O)C(C)Cl | 1 ± 1 | 39 ± 1 |

Reactions of C1C[C@@H]2OC[C@H]12.C=CC(=C)C=S

| product | reaction energy (kcal/mol) | barrier (kcal/mol) |
|---|---|---|
| C=C/C(C)=C/S[C@@H]1C[C@@H]2OC[C@@H]21 | -25 ± 1 | 45 ± 2 |
| C/C=C(/C=S)C[C@]12CC[C@H]1CO2 | -33 ± 1 | 49 ± 1 |
| C/C=C(/C=S)C[C@H]1O[C@H]2CC[C@H]21 | -32 ± 1 | 51 ± 2 |

Reactions of C=C[C@@](C)(OC)[C@H](Cl)[C@H](C)N

| product | reaction energy (kcal/mol) | barrier (kcal/mol) |
|---|---|---|
| CO[C@@]1(C)[C@H](Cl)[C@](C)(N)[C@@H]1C | -8 ± 1 | 60 ± 2 |
| C=CC(C)(/C=C(\C)N)OC.Cl | 13 ± 1 | 60 ± 1 |
| CO[C@@]1(C)[C@H](Cl)[C@@H](N)C[C@@H]1C | -19 ± 1 | 76 ± 2 |
| C.C=C[C@@](C)(OC)[C@H](Cl)C=N | 17 ± 1 | 89 ± 2 |
| CO[C@]1(C)CCC[C@H](N)[C@H]1Cl | -24 ± 1 | 104 ± 1 |
| C.C=CC(C)(OC)/C(Cl)=C/N | 14 ± 1 | 108 ± 1 |

Reactions of [C-]#[N+]COC

| product | reaction energy (kcal/mol) | barrier (kcal/mol) |
|---|---|---|
| COCC#N | -19 ± 1 | 35 ± 1 |
| C1=NCOC1 | -21 ± 1 | 56 ± 1 |
| C#[N+][CH2-].C=O | 54 ± 1 | 61 ± 1 |
| C=N[C]OC | 26 ± 1 | 74 ± 1 |
| C=O.CC#N | -16 ± 1 | 79 ± 1 |

Reactions of CC(Cl)C=O.P

| product | reaction energy (kcal/mol) | barrier (kcal/mol) |
|---|---|---|
| C[C@@H](Cl)[C@H](O)P | -15 ± 1 | 44 ± 1 |
| CC(Cl)COP | -21 ± 1 | 59 ± 1 |
| CCCl.O=CP | 2 ± 1 | 72 ± 1 |
| C=O.CC(P)Cl | 6 ± 1 | 88 ± 1 |

Reactions of O=C(CO)CBr.O=C(Cl)/N=C/Cl

| product | reaction energy (kcal/mol) | barrier (kcal/mol) |
|---|---|---|
| OC[C@@]1(CBr)OC(Cl)=N[C@H](Cl)O1 | -10 ± 1 | 20 ± 1 |
| O=C(Cl)NC(Cl)O/C(=C/Br)CO | -11 ± 1 | 32 ± 1 |
| Cl.O=C(CBr)CO/C=N/C(=O)Cl | -12 ± 1 | 36 ± 1 |
| N=CCl.O=C(CBr)COC(=O)Cl | -7 ± 1 | 38 ± 1 |
| O=C(CBr)C(O)O/C(Cl)=N\CCl | -3 ± 1 | 43 ± 1 |